Calculated reaction path (gas phase, no zero-point energy; machine-learned potential, ±1.8 kJ/mol)

O=C/C=C/CS → O/C=C\C1CS1

12
reactant, positions in Å
O 1.21 -0.97 2.45
C 0.90 -1.57 1.44
C 0.19 -0.97 0.30
C -0.20 0.31 0.32
C -0.92 0.97 -0.81
S 0.04 2.37 -1.48
H 1.15 -2.64 1.34
H -0.01 -1.60 -0.56
H 0.03 0.91 1.19
H -1.84 1.43 -0.46
H -1.16 0.27 -1.60
H 1.13 1.66 -1.79

12
transition state, 148 kJ/mol above the reactant
O 1.85 -0.01 1.01
C 1.27 -1.11 0.75
C -0.05 -1.10 0.25
C -0.67 0.13 0.35
C -1.21 0.90 -0.76
S 0.45 1.73 -0.87
H 1.87 -2.02 0.78
H -0.36 -1.86 -0.45
H -0.52 0.69 1.27
H -1.97 1.63 -0.52
H -1.43 0.33 -1.66
H 1.27 0.88 0.19

12
product, 23 kJ/mol relative to the reactant
O 2.14 -0.20 1.19
C 1.32 -1.14 0.65
C 0.12 -0.90 0.14
C -0.49 0.45 0.16
C -1.39 0.88 -0.93
S 0.20 1.75 -0.96
H 1.77 -2.13 0.68
H -0.43 -1.72 -0.30
H -0.72 0.86 1.13
H -2.24 1.49 -0.68
H -1.54 0.18 -1.75
H 1.77 0.67 1.01

Changing bonds at start, saddle and product (Å; atoms numbered as listed): S6-H12 1.34, 1.59, 2.74; O1-H12 4.99, 1.34, 0.96; C4-S6 2.74, 2.30, 1.85